Isomers by computed energy, eV (gas phase, no zero-point energy; best shapes found; from a machine-learned potential, ±0.03 eV)

| isomer | energy |
|---|---|
| O=C(N=C=S)C1OC1=C=S | 0.00 |
| O=C=NC(=S)S1#CC=1C=O | 0.66 |
| O=C(N=C=S)[C@@]12O[C@@H]1C2=S | 0.68 |
| O=C=NC(=S)SC1=C2OC21 | 1.72 |

| isomer | energy |
|---|---|
| C[C@@H]1OCC[C@@](C)(S)O1 | 0.00 |
| CCOC(C)OC(C)=S | 0.31 |
| CC(=S)CCOC(C)O | 0.50 |